Computed reactant, transition state and product (gas phase, no zero-point energy; ±0.6 kcal/mol)

CNC1=C(C)C1F → C/N=C1C=C/1C.F (loss of hydrogen fluoride)

Start (Å)
C 0.337 -0.738 -2.127
N 0.214 0.596 -1.568
C -0.031 0.693 -0.235
C -0.010 0.185 0.976
C 0.252 -0.914 1.930
C -0.474 1.566 0.834
F -1.853 1.838 0.940
H 1.135 -1.265 -1.609
H 0.605 -0.664 -3.178
H -0.582 -1.321 -2.032
H -0.299 1.256 -2.125
H -0.665 -1.190 2.450
H 0.978 -0.607 2.682
H 0.634 -1.793 1.418
H 0.049 2.449 1.186

Saddle point (Å), 31.2 kcal/mol above the start
C 0.088 -0.762 -2.144
N 0.092 0.525 -1.472
C 0.217 0.627 -0.177
C 0.350 0.211 1.131
C 0.452 -0.896 2.104
C 0.005 1.500 0.860
F -1.810 1.924 -0.272
H 0.830 -1.408 -1.686
H 0.351 -0.622 -3.189
H -0.892 -1.234 -2.081
H -0.574 1.245 -1.760
H -0.553 -1.209 2.387
H 0.972 -0.572 3.001
H 0.969 -1.747 1.672
H -0.202 2.505 1.165

Product (Å), 1.7 kcal/mol from the start
C -0.443 -0.912 -1.779
N -0.555 0.420 -1.203
C -0.142 0.576 -0.016
C 0.441 0.141 1.219
C 1.030 -0.922 2.055
C 0.087 1.423 1.097
F -1.358 2.590 -2.361
H 0.002 -1.629 -1.083
H 0.170 -0.870 -2.677
H -1.430 -1.271 -2.066
H -1.079 1.759 -1.969
H 0.292 -1.704 2.231
H 1.369 -0.529 3.010
H 1.871 -1.378 1.534
H 0.037 2.396 1.550

Bond lengths, start to saddle to product (Å; atoms in order): N2–H11 1.01, 1.02, 1.63; C6–F7 1.41, 2.18, 3.93; F7–H11 3.49, 2.05, 0.96


C=C(F)CN/C(F)=C\F → C=C(F)CC(F)C(=N)F ([3,3] sigmatropic shift)

Start (Å)
C -1.041 0.237 -2.046
C -0.087 -0.412 -1.396
F -0.144 -1.756 -1.275
C 1.110 0.151 -0.706
N 1.123 -0.116 0.734
C 0.123 0.489 1.470
F 0.100 1.821 1.334
C -0.737 -0.083 2.305
F -0.749 -1.429 2.406
H -1.864 -0.294 -2.496
H -0.992 1.310 -2.124
H 1.146 1.226 -0.863
H 2.016 -0.284 -1.125
H 1.155 -1.105 0.938
H -1.413 0.440 2.957

Saddle point (Å), 30.7 kcal/mol above the start
C -1.128 0.093 -0.841
C 0.059 -0.517 -1.211
F 0.052 -1.867 -1.360
C 1.305 0.064 -0.901
N 1.357 0.049 0.889
C 0.242 0.635 1.301
F 0.234 1.979 1.186
C -1.022 0.057 1.191
F -1.076 -1.278 1.411
H -2.053 -0.451 -0.980
H -1.179 1.167 -0.958
H 1.380 1.130 -1.063
H 2.194 -0.491 -1.162
H 1.290 -0.946 1.082
H -1.911 0.572 1.532

Product (Å), -20.4 kcal/mol from the start
C -1.042 0.117 -0.547
C 0.098 -0.473 -1.307
F -0.010 -1.808 -1.454
C 1.149 0.163 -1.801
N 1.289 0.053 2.129
C 0.333 0.563 1.514
F 0.337 1.880 1.260
C -0.923 -0.056 0.963
F -0.916 -1.394 1.292
H -1.974 -0.347 -0.870
H -1.100 1.183 -0.756
H 1.233 1.230 -1.675
H 1.926 -0.375 -2.320
H 1.129 -0.945 2.234
H -1.783 0.405 1.452

Changing bonds at start, saddle and product (Å; atoms numbered as listed): C4–N5 1.47, 1.79, 3.93; C1–C8 4.37, 2.04, 1.52